Calculated reactions, lowest barriers found (gas phase, no zero-point energy; from a machine-learned potential)

C=C=C(C)/C(F)=C(/C)C(C)Cl
  C=C(Cl)/C(C)=C(F)\C(C)=C/C   reaction energy -10.6 ± 0.8 kcal/mol   activation energy 49.3 ± 0.8 kcal/mol  ([1,5] shift of a group)
  C=C/C(C)=C(/F)[C@@]1(C)C[C@H]1Cl   reaction energy -3.0 ± 0.8 kcal/mol   activation energy 53.6 ± 2.2 kcal/mol
  C=C(C)/C(C)=C(F)\C(C)=C\Cl   reaction energy -10.7 ± 0.8 kcal/mol   activation energy 63.3 ± 0.8 kcal/mol  ([1,5] shift of a group)
  C=C/C(C)=C(/F)C(=C)C(C)Cl   reaction energy -11.3 ± 0.8 kcal/mol   activation energy 68.5 ± 0.8 kcal/mol  ([1,5] hydrogen shift)